Calculated reaction path (electronic energies, gas phase; from a machine-learned potential, ±0.6 kcal/mol)

C#COCOC(C)(C)Cl → C#COCOC(=C)C.Cl (loss of hydrogen chloride)

18
reactant, positions in Å
C 1.9 -2.9 0.6
C 1.9 -1.7 0.6
O 2.0 -0.4 0.6
C 0.9 0.2 1.4
O -0.3 -0.0 0.9
C -0.8 0.8 -0.2
C 0.2 0.8 -1.4
C -2.1 0.3 -0.5
Cl -0.9 2.5 0.4
H 1.8 -4.0 0.6
H 1.0 -0.2 2.4
H 1.2 1.3 1.4
H 0.3 -0.2 -1.7
H 1.2 1.2 -1.1
H -0.3 1.5 -2.1
H -2.6 1.0 -1.3
H -2.8 0.4 0.4
H -2.1 -0.7 -0.9

18
transition state, 40.0 kcal/mol above the reactant
C 2.0 -2.9 1.3
C 1.9 -1.7 1.0
O 1.9 -0.5 0.7
C 0.8 0.3 1.3
O -0.4 -0.2 0.7
C -0.8 0.2 -0.5
C 0.3 0.5 -1.5
C -2.1 0.3 -0.7
Cl -1.0 3.0 0.3
H 2.0 -3.9 1.5
H 0.7 0.0 2.3
H 0.9 1.3 1.1
H 0.7 -0.5 -1.8
H 1.0 1.1 -1.1
H -0.2 0.9 -2.4
H -2.0 1.5 -0.4
H -2.8 -0.1 0.0
H -2.4 0.3 -1.8

18
product, +18.7 kcal/mol relative to the reactant
C 2.0 -3.0 1.3
C 1.9 -1.8 1.0
O 1.9 -0.5 0.7
C 0.7 0.1 1.2
O -0.5 -0.3 0.7
C -0.8 0.1 -0.5
C 0.2 0.4 -1.6
C -2.1 0.2 -0.8
Cl -1.1 3.4 0.5
H 2.1 -4.0 1.5
H 0.7 -0.0 2.3
H 0.9 1.2 1.0
H 0.8 -0.5 -1.7
H 0.9 1.2 -1.2
H -0.2 0.7 -2.5
H -1.5 2.3 0.0
H -2.9 -0.0 -0.0
H -2.5 0.5 -1.8

Changing bonds at start, saddle and product (Å; atoms numbered as listed): C6–Cl9 1.83, 2.92, 3.46; C8–H16 1.09, 1.22, 2.32; Cl9–H16 2.88, 1.89, 1.29


CC(N)C(N)=C=CN → CC(N)C([NH3+])=C=C[NH-] ([1,5] hydrogen shift)

19
reactant, positions in Å
C -0.4 -2.0 -0.7
C -1.0 -0.6 -0.3
N -2.2 -0.8 0.5
C 0.0 0.1 0.6
N 0.2 -0.5 1.8
C 0.6 1.2 0.2
C 1.2 2.2 -0.4
N 2.4 2.2 -1.1
H -0.2 -2.6 0.2
H 0.5 -1.8 -1.3
H -1.1 -2.5 -1.4
H -1.1 -0.0 -1.2
H -2.8 -1.4 -0.1
H -2.7 0.1 0.6
H -0.7 -0.9 2.2
H 0.6 0.1 2.5
H 0.8 3.2 -0.3
H 3.0 3.0 -1.0
H 2.9 1.3 -1.0

19
transition state, 44.3 kcal/mol above the reactant
C -0.8 -1.4 -1.4
C -1.3 -0.4 -0.4
N -1.8 -1.2 0.8
C -0.2 0.5 0.1
N 0.7 0.0 1.2
C 0.3 1.6 -0.6
C 1.5 2.1 -0.2
N 2.5 1.3 0.1
H 0.0 -2.0 -1.0
H -0.4 -0.8 -2.3
H -1.5 -2.0 -1.8
H -2.0 0.2 -0.8
H -2.4 -1.9 0.5
H -2.3 -0.6 1.4
H 0.5 -1.0 1.3
H 0.4 0.5 2.1
H 1.7 3.2 -0.3
H 3.4 1.7 0.3
H 1.8 0.4 0.8

19
product, +39.4 kcal/mol relative to the reactant
C -0.9 -1.6 -1.2
C -1.2 -0.4 -0.4
N -1.9 -0.8 0.9
C -0.0 0.5 -0.1
N 0.9 -0.2 0.9
C 0.3 1.7 -0.6
C 1.5 2.3 -0.1
N 2.7 1.6 -0.1
H -0.2 -2.3 -0.6
H -0.4 -1.4 -2.1
H -1.8 -2.2 -1.4
H -1.9 0.2 -1.0
H -2.6 -1.5 0.7
H -2.3 0.0 1.3
H 1.0 -1.2 0.6
H 0.5 -0.2 1.8
H 1.5 3.3 0.1
H 3.4 2.3 0.2
H 1.8 0.3 0.8

Bond lengths, start to saddle to product (Å; atoms in order): N8–H19 1.01, 1.34, 1.86; N5–H19 4.36, 1.25, 1.04


CCC[C@@H](F)[C@H](C)CF → CCC/C=C(/C)CF.F (loss of hydrogen fluoride)

23
reactant, positions in Å
C -2.2 0.3 -2.5
C -2.0 0.2 -1.0
C -0.5 -0.1 -0.6
C -0.3 -0.2 0.9
F -1.1 -1.2 1.4
C 1.1 -0.5 1.4
C 1.6 0.6 2.3
C 2.1 -0.7 0.3
F 2.4 0.4 -0.4
H -1.5 1.1 -2.9
H -3.2 0.6 -2.7
H -1.9 -0.6 -3.0
H -2.6 -0.5 -0.6
H -2.2 1.2 -0.5
H 0.1 0.7 -1.0
H -0.3 -1.1 -1.1
H -0.7 0.7 1.3
H 1.0 -1.4 1.9
H 0.9 0.7 3.1
H 2.6 0.4 2.7
H 1.7 1.6 1.8
H 1.8 -1.5 -0.4
H 3.1 -1.1 0.7

23
transition state, 55.5 kcal/mol above the reactant
C -2.4 0.2 -2.4
C -2.0 0.1 -0.9
C -0.5 0.1 -0.8
C -0.0 0.3 0.6
F -0.9 -1.3 1.5
C 1.2 -0.2 1.2
C 1.8 0.6 2.3
C 2.2 -0.8 0.2
F 2.8 0.1 -0.6
H -2.2 1.2 -2.7
H -3.5 0.1 -2.5
H -2.0 -0.5 -3.0
H -2.4 -0.9 -0.5
H -2.5 0.8 -0.3
H -0.1 1.0 -1.3
H -0.0 -0.7 -1.2
H -0.6 1.0 1.2
H 0.4 -1.0 1.6
H 1.0 1.0 3.0
H 2.4 -0.0 2.9
H 2.4 1.4 2.0
H 1.7 -1.6 -0.4
H 3.0 -1.3 0.8

23
product, +5.7 kcal/mol relative to the reactant
C -2.6 -0.2 -2.1
C -1.9 -0.1 -0.8
C -0.5 0.5 -0.9
C 0.2 0.8 0.4
F -0.5 -1.9 1.9
C 1.3 0.3 0.9
C 1.8 0.7 2.2
C 2.2 -0.7 0.1
F 3.4 -0.1 -0.1
H -2.7 0.7 -2.6
H -3.6 -0.6 -2.0
H -2.0 -0.9 -2.8
H -1.9 -1.0 -0.3
H -2.5 0.6 -0.1
H -0.5 1.4 -1.5
H 0.1 -0.2 -1.6
H -0.4 1.5 1.0
H -0.2 -1.1 1.6
H 1.2 1.5 2.7
H 1.9 -0.1 2.9
H 2.8 1.2 2.1
H 1.8 -1.0 -0.8
H 2.4 -1.5 0.8

Changing bonds at start, saddle and product (Å; atoms numbered as listed): C4–F5 1.41, 1.99, 3.16; C6–H18 1.09, 1.28, 2.18; F5–H18 2.26, 1.33, 0.93